Calculated reactions (gas phase, electronic energies)

CC(=O)O[Si](C)(N)[SiH3]

| product | barrier (kcal/mol) | kind |
|---|---|---|
| C[C@H]1O[SiH2][Si@](C)(N)O1 | 54.4 ± 0.6 |  |
| CC=O.C[Si]1(N)O[SiH2]1 | 71.5 ± 0.6 | loss of acetaldehyde |
| C=C(O)O[Si](C)(N)[SiH3] | 73.4 ± 0.6 | [1,3] hydrogen shift |
| C=C=O.C[Si](N)(O)[SiH3] | 76.5 ± 0.6 | loss of ketene |
| CC(=O)O[Si]1(C)N[SiH2]1.[H][H] | 85.5 ± 0.6 | loss of hydrogen |
| C.C[Si](=N)[SiH3].O=C=O | 105.0 ± 0.6 |  |

* * *

C[C@H]1COC2(CC2)C[C@]1(C)Cl

| product | barrier (kcal/mol) | kind |
|---|---|---|
| CC1=CC2(CC2)OCC1C.Cl | 54.2 ± 0.8 | loss of hydrogen chloride |
| C[C@@H](C=O)[C@@](C)(Cl)CC1CC1 | 106.9 ± 2.1 |  |
| C=C(Cl)CC1(OCCC)CC1 | 118.9 ± 0.8 |  |

* * *

C1[C@H]2N[C@H]12

| product | barrier (kcal/mol) | kind |
|---|---|---|
| C=CC=N | 26.9 ± 0.3 |  |